Computed reactions, easiest found (electronic energies, gas phase; reactants and products apart; closed-shell steps only)

CCC(C)(O)ON
→ CCC(C)=O.NO: barrier 194 ± 2 kJ/mol, ΔE 50 ± 2 kJ/mol
→ C=C(O)CC.NO: barrier 275 ± 2 kJ/mol, ΔE 98 ± 2 kJ/mol


COC(=O)C1CNC1
→ C=NC/C=C(\O)OC: barrier 190 ± 3 kJ/mol, ΔE 64 ± 2 kJ/mol
→ C=CC(=O)OC.C=N: barrier 261 ± 9 kJ/mol, ΔE 52 ± 2 kJ/mol
→ COC(O)=C1CNC1: barrier 329 ± 2 kJ/mol, ΔE 132 ± 2 kJ/mol
→ C=N.COC1=CCO1: barrier 396 ± 3 kJ/mol, ΔE 228 ± 2 kJ/mol


C/C=C(\N)OCC(F)OC
→ C=C(F)OC.CCC(N)=O: barrier 208 ± 3 kJ/mol, ΔE -38 ± 3 kJ/mol
→ CC=C=N.COC(F)CO: barrier 258 ± 3 kJ/mol, ΔE 101 ± 3 kJ/mol
→ CCC(=N)OCC(F)OC: barrier 264 ± 3 kJ/mol, ΔE -51 ± 3 kJ/mol


OCO/C(O)=N\S
→ O=C(NS)OCO: barrier 128 ± 2 kJ/mol, ΔE -79 ± 2 kJ/mol
→ C=O.O=C(O)NS: barrier 142 ± 2 kJ/mol, ΔE -7 ± 2 kJ/mol
→ [O-]/C(O)=N\[SH+]CO: barrier 193 ± 2 kJ/mol, ΔE 16 ± 2 kJ/mol
→ O=C=NS.OCO: barrier 199 ± 2 kJ/mol, ΔE 35 ± 2 kJ/mol


SC=C1NC=CN1
→ [S-]Cc1[nH]cc[nH+]1: barrier 142 ± 2 kJ/mol, ΔE -9 ± 2 kJ/mol
→ SCc1ncc[nH]1: barrier 203 ± 2 kJ/mol, ΔE -91 ± 2 kJ/mol
→ S/C=C1/[N-]C=C[NH2+]1: barrier 333 ± 2 kJ/mol, ΔE 152 ± 2 kJ/mol


CP1C[C@@]1(C)[C@@H](S)Br
→ Br.CP1CC1(C)C=S: barrier 107 ± 2 kJ/mol, ΔE 58 ± 2 kJ/mol
→ C=C(C)C(S)P(C)Br: barrier 123 ± 2 kJ/mol, ΔE -82 ± 2 kJ/mol
→ CPCC(C)(Br)C=S: barrier 191 ± 2 kJ/mol, ΔE 9 ± 2 kJ/mol
→ C=PC[C@@H](C)[C@@H](S)Br: barrier 260 ± 9 kJ/mol, ΔE 27 ± 2 kJ/mol


CC(C)C(=C=O)C(C)(N)S
→ CC(C)C(=C=O)C(C)([NH3+])[S-]: barrier 132 ± 3 kJ/mol, ΔE 85 ± 3 kJ/mol
→ C=C(N)C(=C=O)C(C)C.S: barrier 145 ± 3 kJ/mol, ΔE 63 ± 3 kJ/mol
→ CC(=S)C(C(N)=O)C(C)C: barrier 168 ± 3 kJ/mol, ΔE -113 ± 3 kJ/mol
→ CC(C)C=C=O.CC(N)=S: barrier 183 ± 3 kJ/mol, ΔE 19 ± 3 kJ/mol
→ CC(C)C#CO.CC(N)=S: barrier 198 ± 3 kJ/mol, ΔE 145 ± 3 kJ/mol
→ CC(C)[C@@H]1C(=O)N[C@]1(C)S: barrier 267 ± 3 kJ/mol, ΔE -71 ± 3 kJ/mol
→ CC(C)C1=C(O)NC1(C)S: barrier 276 ± 3 kJ/mol, ΔE 49 ± 3 kJ/mol


CC(=N)CPS.N[C@@]12C=C[C@@H]1S2
→ C=C(CPS)N[C@@H]1C[C@@]2(N)S[C@@H]12: barrier 125 ± 4 kJ/mol, ΔE -138 ± 4 kJ/mol


C1=N[C@@H]2C[C@H]1N2.NCC(=S)N=O
→ NC/C(=N\O)SN1[C@H]2C=N[C@@H]1C2: barrier 121 ± 9 kJ/mol, ΔE -122 ± 9 kJ/mol


CCCC[Si](C)(C)CC
→ C=[Si](C)CCCC.CC: barrier 384 ± 3 kJ/mol, ΔE 213 ± 3 kJ/mol
→ C=C[Si](C)(C)CC.CC: barrier 384 ± 9 kJ/mol, ΔE 97 ± 3 kJ/mol
→ C=C.CC[Si](C)(C)CC: barrier 391 ± 9 kJ/mol, ΔE 109 ± 3 kJ/mol
→ C.CCC/C=[Si](/C)CC: barrier 398 ± 3 kJ/mol, ΔE 211 ± 3 kJ/mol


C=C(O)C(O)Br.SC1=CCO1
→ C[C@@](O)([C@H](O)Br)[C@@H]1COC1=S: barrier 64 ± 3 kJ/mol, ΔE -200 ± 3 kJ/mol
→ C[C@](O)([C@@H]1COC1=S)[C@@H](O)Br: barrier 70 ± 3 kJ/mol, ΔE -209 ± 3 kJ/mol
→ O[C@@H](Br)[C@@H](O)C[C@@H]1COC1=S: barrier 100 ± 3 kJ/mol, ΔE -199 ± 3 kJ/mol
→ O=C(C[C@@H]1CO[C@H]1S)[C@H](O)Br: barrier 136 ± 3 kJ/mol, ΔE -166 ± 3 kJ/mol


CCPC(O)O.OC1(Cl)CC1
→ CC[PH2](OC1(Cl)CC1)C(O)O: barrier 133 ± 3 kJ/mol, ΔE 30 ± 3 kJ/mol